Lowest calculated barriers found (gas phase, no zero-point energy; products apart; closed-shell steps only)

reaction, barrier, reaction energy (eV)
O=C1SC(=S)[C@@H]2C[C@H]12>>C=C1CC(=O)SC1=S  2.79 ± 0.09  -0.23 ± 0.02
O=C1SC(=S)[C@@H]2C[C@H]12>>O=C1SC(S)=C2CC12  2.86 ± 0.02  1.75 ± 0.03
O=C1SC(=S)[C@@H]2C[C@H]12>>OC1=C2CC2C(=S)S1  3.35 ± 0.02  2.16 ± 0.02
O=C1SC(=S)[C@@H]2C[C@H]12>>O=C=C1CC1C(=S)S  4.03 ± 0.03  1.77 ± 0.02
CC(N)N(C)C=O>>C/N=C/O.CC=N  1.65 ± 0.02  1.25 ± 0.02
CC(N)N(C)C=O>>C/N=C\O.CC=N  2.00 ± 0.02  1.40 ± 0.02
CC(N)N(C)C=O>>C/N=C/OC(C)N  2.22 ± 0.02  0.49 ± 0.02
CC(N)N(C)C=O>>C/N=C\O.C=CN  2.49 ± 0.02  1.53 ± 0.02
CC(N)N(C)C=O>>CC=N.CNC=O  2.67 ± 0.02  0.75 ± 0.02
CC(N)N(C)C=O>>C/C=N/C.NC=O  2.91 ± 0.02  0.69 ± 0.02
C=C=C(C)C(F)(C=C)OC>>C=C=C(C)/C(F)=C/C.C=O  2.22 ± 0.03  0.51 ± 0.03
C=C=C(C)C(F)(C=C)OC>>C#C/C(C)=C(\C=C)OC.F  2.46 ± 0.03  0.59 ± 0.03
C=C=C(C)C(F)(C=C)OC>>C=C1C(=C)[C@@](F)(OC)[C@@H]1C  2.61 ± 0.09  -0.45 ± 0.03
C=C=C(C)C(F)(C=C)OC>>C=C=C(C)C(=C=C)OC.F  2.73 ± 0.03  1.20 ± 0.03
C=C=C(C)C(F)(C=C)OC>>C=C1CCC(F)(OC)C1=C  2.94 ± 0.09  -1.38 ± 0.03
C=C=C(C)C(F)(C=C)OC>>C=C=C(F)OC.CC#CC  3.32 ± 0.03  1.77 ± 0.03
C=C=N/C=C\S>>Cc1nccs1  1.16 ± 0.02  -2.07 ± 0.02
C=C=N/C=C\S>>C=C/N=C\C=S  1.21 ± 0.02  -0.11 ± 0.02
C=C=N/C=C\S>>C=C1NC1C=S  2.19 ± 0.02  0.64 ± 0.02
C=C=N/C=C\S>>C=C=NC1CS1  2.28 ± 0.09  0.11 ± 0.02
C=C=N/C=C\S>>CC#[N+]/[C-]=C\S  2.99 ± 0.02  1.52 ± 0.02
CCC1CN(C)C(=O)N1C>>CNCC1CCC(=O)N1C  3.64 ± 0.03  0.42 ± 0.03
CCC1CN(C)C(=O)N1C>>CCC(/C=N/C)N(C)C=O  4.46 ± 0.03  1.14 ± 0.03
CCC1CN(C)C(=O)N1C>>C=NC(CC)CN(C)C=O  4.64 ± 0.03  1.23 ± 0.03
C/N=c1\ncos1>>CN1S/C1=N\C=O  1.47 ± 0.02  0.92 ± 0.02
C/N=c1\ncos1>>C/N=c1\[nH+][c-]os1  3.24 ± 0.02  1.17 ± 0.02
COC#CO[C@@H]1CCC[C@@H]1F>>COC=C=O.FC1C=CCC1  1.32 ± 0.03  -0.67 ± 0.03
C=C1COCC(Br)C1>>Br.C=C1C=CCOC1  2.40 ± 0.02  0.82 ± 0.03
C=C1COCC(Br)C1>>C=C1COC(CBr)C1  2.48 ± 0.03  0.14 ± 0.02
C=C1COCC(Br)C1>>C=C(C)CC(Br)C=O  2.59 ± 0.02  0.07 ± 0.02
C=C1COCC(Br)C1>>Br[C@@H]1CO[C@H]2C[C@H]2C1  3.58 ± 0.03  0.44 ± 0.02
C=C1COCC(Br)C1>>C=C(Br)CC(=C)CO  3.62 ± 0.02  0.58 ± 0.02
C=C1COCC(Br)C1>>C=C1C[OH+][CH-]C(Br)C1  4.19 ± 0.03  3.60 ± 0.03